Loss of hydrogen cyanide: 6 computed examples (electronic energies, gas phase; products apart; closed-shell steps only; from a machine-learned potential, ±0.02 eV)

barrier, reaction energy in eV
- CSC(=O)CC=N → C#N.C=C(O)SC: 1.93, 1.26
- C=C(SC)C(C)(Cl)C=N → C#N.CS/C(C)=C(\C)Cl: 1.75, 0.25
- COBN=C=CC=N → C#CNBOC.C#N: 2.10, 0.96
- C/N=C/N(C)C=N → C#N.C/N=C/NC: 1.40, 0.63
- N=CC([SiH3])CO → C#N.OCC[SiH3]: 4.51, 0.52
- C=NNCCF → C#N.NCCF: 2.57, -0.54